Calculated reactions, lowest barriers found (gas phase, no zero-point energy; reactants and products apart; closed-shell steps only)

Reactions of CC/C=N/OC(O)CC
- CCC=O.CCCN=O: ΔE = 128 ± 3 kJ/mol; barrier 236 ± 3 kJ/mol
Reactions of F[C@@]1(Cl)SCN[C@]12NCO2
- C=O.N=C1NCSC1(F)Cl: ΔE = 10 ± 3 kJ/mol; barrier 141 ± 3 kJ/mol
- C=N.O=C1NCSC1(F)Cl: ΔE = -24 ± 3 kJ/mol; barrier 170 ± 3 kJ/mol
- F[C@@]12OCN[C@]1(Cl)NCS2: ΔE = -96 ± 3 kJ/mol; barrier 194 ± 3 kJ/mol
- NCOC1=NCSC1(F)Cl: ΔE = -80 ± 3 kJ/mol; barrier 218 ± 3 kJ/mol
Reactions of CO[C]C1=N[C@@]12C(=S)[C@H]2C
- COC#C/N=C1\C(=S)C1C: ΔE = -122 ± 3 kJ/mol; barrier 65 ± 3 kJ/mol
- CC=C=C=S.CO[C]C#N: ΔE = -87 ± 3 kJ/mol; barrier 77 ± 9 kJ/mol
Reactions of C=C(C=C=CC)CCl
- C=CC1=CC1(C)CCl: ΔE = 70 ± 2 kJ/mol; barrier 263 ± 3 kJ/mol
Reactions of CC1=NSOC1.O=C(F)C1=CNO1
- C[C@@]12COSN1[C@@H]1NOC1=C(F)O2: ΔE = 57 ± 4 kJ/mol; barrier 124 ± 4 kJ/mol
- CC1=NSOC1.O=C(F)C1C=NO1: ΔE = -25 ± 4 kJ/mol; barrier 128 ± 4 kJ/mol
Reactions of C=C1C[C@@H](C)C[C@H]1S
- CC1CC=C(CS)C1: ΔE = -6 ± 2 kJ/mol; barrier 203 ± 3 kJ/mol
- C[C@H]1C[C@H]2S[C@@]2(C)C1: ΔE = -26 ± 2 kJ/mol; barrier 213 ± 2 kJ/mol
- C=CCC(C)CC=S: ΔE = 74 ± 2 kJ/mol; barrier 238 ± 9 kJ/mol
- C=C1C=CC(C)C1.S: ΔE = 68 ± 2 kJ/mol; barrier 259 ± 9 kJ/mol
- C=CCC(S)C(=C)C: ΔE = 73 ± 2 kJ/mol; barrier 286 ± 3 kJ/mol
- C=C(C=S)CC(C)C: ΔE = 42 ± 2 kJ/mol; barrier 323 ± 2 kJ/mol
Reactions of CN1OC[C@H]2O[C@]1(N)O2
- CN(OCC=O)C(N)=O: ΔE = -132 ± 3 kJ/mol; barrier 55 ± 3 kJ/mol
- C=N[C@]1(N)O[C@H](CO)O1: ΔE = -138 ± 3 kJ/mol; barrier 211 ± 3 kJ/mol
Reactions of C=C(CPC)B(C)CF
- C=C(C)B(C)CF.C=P: ΔE = 123 ± 3 kJ/mol; barrier 162 ± 3 kJ/mol
- CB(CF)C1(C)CP1C: ΔE = -31 ± 3 kJ/mol; barrier 191 ± 3 kJ/mol
- CB(CF)C1CCPC1: ΔE = -60 ± 3 kJ/mol; barrier 334 ± 3 kJ/mol
Reactions of CCC(N)(N)COC
- CCC(=N)COC.N: ΔE = 51 ± 2 kJ/mol; barrier 230 ± 2 kJ/mol
- CCCC(N)(N)OC: ΔE = -25 ± 2 kJ/mol; barrier 361 ± 2 kJ/mol
- C.CCC(N)(N)C=O: ΔE = -1 ± 2 kJ/mol; barrier 377 ± 9 kJ/mol
- CC.COCC(=N)N: ΔE = 39 ± 2 kJ/mol; barrier 413 ± 2 kJ/mol
Reactions of C=C1CC=C(C)C(=O)O1
- CC(=C=O)C1CC(=O)C1: ΔE = 110 ± 2 kJ/mol; barrier 253 ± 2 kJ/mol
- C=C=O.C=CC(C)=C=O: ΔE = 196 ± 2 kJ/mol; barrier 265 ± 2 kJ/mol
- CC1=C[C@@H]2C[C@@H]2OC1=O: ΔE = 43 ± 2 kJ/mol; barrier 291 ± 9 kJ/mol
- C=C1C(=O)O[C@@]2(C)C[C@@H]12: ΔE = 39 ± 2 kJ/mol; barrier 306 ± 2 kJ/mol
- C=C(O)/C=C\C(C)=C=O: ΔE = 126 ± 2 kJ/mol; barrier 314 ± 2 kJ/mol
- C#CC/C=C(/C)C(=O)O: ΔE = 106 ± 2 kJ/mol; barrier 330 ± 2 kJ/mol
- C=C1C=CC(C)=C(O)O1: ΔE = 56 ± 2 kJ/mol; barrier 367 ± 2 kJ/mol
Reactions of CC(C)(F)C(C)(O)P
- CC(=P)C(C)(C)F.O: ΔE = 49 ± 2 kJ/mol; barrier 220 ± 2 kJ/mol
- C=C(C)C(C)(O)P.F: ΔE = 77 ± 2 kJ/mol; barrier 223 ± 2 kJ/mol
- CC(=O)C(C)(C)F.P: ΔE = 39 ± 2 kJ/mol; barrier 240 ± 2 kJ/mol
- C=C(P)C(C)(C)F.O: ΔE = 60 ± 2 kJ/mol; barrier 298 ± 2 kJ/mol
- CC(=O)P.CC(C)F: ΔE = 53 ± 2 kJ/mol; barrier 388 ± 2 kJ/mol
Reactions of N#CC1=C(F)N1.NC(O)C[SiH3]
- NC(O)C[SiH2]/N=C/C1=C(F)N1: ΔE = -118 ± 3 kJ/mol; barrier 206 ± 3 kJ/mol
- N=C=C1N[C@@]1(F)[SiH2]C[C@H](N)O: ΔE = -174 ± 3 kJ/mol; barrier 244 ± 3 kJ/mol